[1,3] hydrogen shift, calculated reaction energy (electronic energies, gas phase; closed-shell steps only; from a machine-learned potential, ±0.6 kcal/mol)

(reaction energy; kcal/mol)
C/N=N/C(C)CCNC → C=NNC(C)CCNC: 3.7
C/C=C(\O)C(C)C(=O)CN=O → C/C=C(\O)C(C)C(=O)/C=N\O: -15.3
CS[C@H]1CC[C@@H]1C=O → CSC1CC/C1=C/O: 5.5
CC(/C=C/N)C(=O)NO → CC(/C=C/N)=C(\O)NO: 19.7
CN(C)C1NC=CC1=O → CN(C)C1NC=C=C1O: 54.6
N/C(C=S)=C\F → NC(=C=S)CF: 13.6